Computed activation energies (electronic energies, gas phase; machine-learned potential)

**CC=C=C(C)CC1=NC1**

| product | barrier (kcal/mol) | kind |
|---|---|---|
| CCC1=C(C)CC12C=N2 | 52.4 ± 0.6 |  |
| C=N/C=C\C(C)=C=CC | 63.1 ± 0.7 |  |

* * *

**C=C1N=CC(F)=C2C(=S)N12**

| product | barrier (kcal/mol) | kind |
|---|---|---|
| C=C1N=C(C#[S+])C(F)=C[N-]1 | 10.9 ± 2.2 | ring opening |
| C=C=N/C=C(/F)C1=NC1=S | 22.4 ± 0.7 | ring opening |
| FC1=[C-][N+]2=C(CC2=S)N=C1 | 26.8 ± 0.7 | [1,4] shift of a group |

* * *

**C/C(O)=[O+]/CC(F)F**

| product | barrier (kcal/mol) | kind |
|---|---|---|
| CC(=O)[OH+]CC(F)F | 54.2 ± 0.6 | [1,3] shift of a group |
| CC(=O)O.C[C+](F)F | 56.5 ± 0.6 | loss of acetic acid |
| CC#[O+].O=CC(F)F.[H][H] | 68.4 ± 0.6 |  |
| C=C([OH2+])OCC(F)F | 83.1 ± 0.6 | [1,3] hydrogen shift |

* * *

**C[C@]1(N)O[C@](C)(Cl)C1=O**

| product | barrier (kcal/mol) | kind |
|---|---|---|
| CC(=O)C(=O)C(C)(N)Cl | 15.4 ± 0.7 |  |
| CC(=O)Cl.C[C]N.[C-]#[O+] | 49.3 ± 0.6 |  |
| CC(N)=O.CC1(Cl)[C]O1 | 72.2 ± 0.7 |  |
| C[C@]1(Cl)O[C@]2(C)N[C@]12O | 72.8 ± 0.6 |  |